Calculated barriers (gas phase, electronic energies; relative to separate molecules; closed-shell steps only; machine-learned potential)

reactant: C1=NC[CH:2]=[CH:1]N=1.C[CH2:3]/C=[C:4](/Cl)Br
product: C/[CH:3]=C/[C@:4](Cl)(Br)[C@@H:1]1N=C=NC[CH2:2]1
bonds: broken C3–H5; formed C1–C4, C2–H5
barrier: 147 ± 4 kJ/mol

reactant: C1=NC[CH:2]=[CH:1]N=1.C[CH2:3]/C=[C:4](/Cl)Br
product: C/[CH:3]=C\[C@@:4](Cl)(Br)[C@@H:1]1N=C=NC[CH2:2]1
bonds: broken C3–H5; formed C1–C4, C2–H5
barrier: 163 ± 4 kJ/mol

reactant: OC[C@H](F)[C@@]1(F)CC[NH:2]C1=[CH2:1]
product: OC[C@H](F)[C@@]1(F)CC[N:2]=C1[CH3:1]
bonds: broken N2–H3; formed C1–H3
barrier: 275 ± 3 kJ/mol

reactant: C=C1NCC[C@]1(F)[C@@H:1]([F:2])[CH2:3]O
product: C=C1NCCC1(F)/[CH:1]=[CH:3]/O.[FH:2]
bonds: broken C1–F2, C3–H4; formed F2–H4
barrier: 286 ± 3 kJ/mol

reactant: OC[C@H](F)[C@@]1(F)CC[NH:2]C1=[CH2:1]
product: OC[C@H](F)[C@@]1(F)CC[NH2+:2]C1=[CH-:1]
bonds: broken C1–H3; formed N2–H3
barrier: 332 ± 3 kJ/mol

reactant: C=C1NCC[C@]1(F)[C@@H:1](F)[CH2:2][OH:3]
product: C=C1NCCC1(F)[CH2:1]F.[CH2:2]=[O:3]
bonds: broken C1–C2, O3–H4; formed C1–H4
barrier: 419 ± 3 kJ/mol

reactant: CC/[C:3](N)=[CH:2]/C.FC[C:1]#CN=S
product: CC[C@@:3]1(N)[C@@:1](C#[N+][S-])(CF)[C@@H:2]1C
bonds: formed C1–C2, C1–C3
barrier: -12 ± 9 kJ/mol

reactant: C1CNP([OH:1])C1.C1CO[CH:3]=[CH:2]C1
product: C1CNP([O:1][CH:3]2OCCC[CH2:2]2)C1
bonds: broken O1–H4; formed O1–C3, H4–C2
barrier: 186 ± 4 kJ/mol

reactant: C1CO[CH:3]=[CH:2]C1.OP1CCC[NH:1]1
product: OP1CCC[N:1]1[CH:2]1CCCO[CH2:3]1
bonds: broken N1–H4; formed N1–C2, H4–C3
barrier: 296 ± 4 kJ/mol

reactant: C#C[CH:3](N)C=[CH2:4].CP1C(S)[N:2]=[CH:1]1
product: C#C/[C:3](N)=C/[CH2:4][C@@H:1]1P(C)[C@@H](S)[NH:2]1
bonds: broken C3–H5; formed C1–C4, N2–H5
barrier: 126 ± 4 kJ/mol

reactant: C=CC(N)[C:4]#[CH:3].CP1[CH:1]=N[CH:2]1S
product: C=C[C@H](N)/[CH:4]=[CH:3]/[C@H:1]1N=[C:2](S)P1C
bonds: broken C2–H5; formed C1–C3, H5–C4
barrier: 127 ± 4 kJ/mol

reactant: C#CC(N)[CH:2]=[CH2:3].CP1C=NC1[SH:1]
product: C#C[C@@H](N)[C@@H:2]([S:1][C@H]1N=CP1C)[CH3:3]
bonds: broken S1–H4; formed S1–C2, H4–C3
barrier: 210 ± 4 kJ/mol

reactant: C#CC(N)[CH:2]=[CH2:3].CP1C=NC1[SH:1]
product: C#C[C@@H](N)[CH2:2][CH2:3][S:1][C@H]1N=CP1C
bonds: broken S1–H4; formed S1–C3, H4–C2
barrier: 228 ± 4 kJ/mol

reactant: C=CC([C:3]#[CH:2])[NH2:4].CP1C=NC1[SH:1]
product: C=C[C@H]1[C-:3]([CH2:2][S:1][C@H]2N=CP2C)[NH2+:4]1
bonds: broken S1–H5; formed S1–C2, H5–C2, C3–N4
barrier: 230 ± 9 kJ/mol

reactant: C=CC(N)[C:3]#[CH:2].CP1C=NC1[SH:1]
product: C=C[C@H](N)/[CH:3]=[CH:2]/[S:1][C@H]1N=CP1C
bonds: broken S1–H4; formed S1–C2, H4–C3
barrier: 231 ± 4 kJ/mol

reactant: CCC(C(C)=S)[C:2](=C=[CH2:1])[CH2:3][CH3:4]
product: CCC(C(C)=S)[C:2]#C[CH3:1].[CH2:3]=[CH2:4]
bonds: broken C2–C3, C4–H5; formed C1–H5
barrier: 261 ± 3 kJ/mol

reactant: CCC(C(C)=S)C(C[CH3:3])=[C:2]=[CH2:1]
product: CCC(C(C)=S)C1=[CH:2][CH2:1][CH2:3]C1
bonds: broken C3–H4; formed C1–C3, C2–H4
barrier: 454 ± 3 kJ/mol

reactant: CC1=C(Cl)[C:1](C)([PH2:2])[CH2:3]O1
product: Cc1o[cH:3][c:1](C)c1Cl.[PH3:2]
bonds: broken C1–P2, C3–H4; formed P2–H4
barrier: 224 ± 9 kJ/mol

reactant: CC1=C(Cl)[C:1](C)([PH2:2])[CH2:3][O:4]1
product: CC(/C(Cl)=[C:1](/C)[CH2:3][PH2:2])=[O:4]
bonds: broken C1–P2, C3–O4; formed P2–C3
barrier: 237 ± 3 kJ/mol

reactant: CC1([PH2:3])CO[C:1](C)=[C:2]1Cl
product: C[C@@]12CO[C@@H:1](C)[C@:2]1(Cl)[PH:3]2
bonds: broken P3–H4; formed C1–H4, C2–P3
barrier: 266 ± 9 kJ/mol

reactant: CC1=C(Cl)[C:1](P)([CH3:2])[CH2:3][O:4]1
product: CC(/C(Cl)=[C:1](/P)[CH2:3][CH3:2])=[O:4]
bonds: broken C1–C2, C3–O4; formed C2–C3
barrier: 312 ± 3 kJ/mol

reactant: CC1=C(Cl)[C:1](C)([PH2:2])[CH2:3]O1
product: C/C(O[CH3:3])=C(\Cl)[C:1](C)=[PH:2]
bonds: broken C1–C3, P2–H4; formed C3–H4
barrier: 360 ± 3 kJ/mol

reactant: CC1=[C:3]2[C-](Cl)[NH+:4]12.O=C1N=C[C:2]1=[CH2:1]
product: CC1=[N+:4]2[C-](Cl)[C@@:3]12[CH2:1][C@H:2]1C=NC1=O
bonds: broken N4–H5; formed C1–C3, C2–H5
barrier: 12 ± 4 kJ/mol

reactant: CC1=[C:3]2[C-](Cl)[NH+:4]12.O=C1N=C[C:2]1=[CH2:1]
product: CC1=[C:3]([C:2]2([CH3:1])C=NC2=O)C(Cl)=[N:4]1
bonds: broken C3–N4, N4–H5; formed C1–H5, C2–C3
barrier: 24 ± 4 kJ/mol